Easiest reactions found, calculated (gas phase, no zero-point energy; products apart; closed-shell steps only; from a machine-learned potential)

product, barrier, reaction energy (kcal/mol)

# NCOCOCCF
C=N.OCOCCF	54 ± 1	+17 ± 1
C=COCOCN.F	66 ± 1	+10 ± 1  (loss of hydrogen fluoride)
C=O.NCOCCF	76 ± 1	+15 ± 1  (loss of formaldehyde)
COCN.O=CCF	77 ± 1	+13 ± 1
C=CF.NCOCO	78 ± 1	+13 ± 1
COCCF.NC=O	79 ± 1	-5 ± 1
# CC(O)N(C(O)=S)P(C)NO
CC(O)N(C(=O)S)P(C)NO	28 ± 1	-3 ± 1  ([1,3] hydrogen shift)
CC=O.CP(/N=C(\O)S)NO	36 ± 1	+21 ± 1  (loss of acetaldehyde)
CC(O)[NH+](C(=O)[S-])P(C)NO	38 ± 1	+8 ± 1  ([1,3] hydrogen shift)
C[C@@H](O)N1P(C)NO[C@]1(O)S	42 ± 1	+8 ± 1
C=CO.CP(/N=C(\O)S)NO	57 ± 1	+30 ± 1
# C=C[C@@H]1C[Si@@](C)(N)C/C1=C\N
C[Si@@]1(N)CC2=CC[C@@H](N)[C@H]2C1	68 ± 1	-12 ± 1
C=C[C@@H]1C[Si@@](C)(N)C[C@@H]1C=N	76 ± 1	+1 ± 1  ([1,3] hydrogen shift)
C[C@H]1[C@@H]2C[Si@@](C)(N)C=C2[C@@H]1N	112 ± 1	+6 ± 1
# CC[C@@]1(CN)S[C@@H]1OC
CCC(=S)C(CN)OC	50 ± 1	+5 ± 1
CCC(C=S)(CN)OC	58 ± 1	+9 ± 1
C/C=C(\CN)C(S)OC	61 ± 1	+9 ± 1
C/C=C(/CN)C(S)OC	66 ± 1	+9 ± 1
C=N.CC[C@H]1S[C@@H]1OC	102 ± 1	+25 ± 1
# NO[Si@@H]1CC=CC[C@H]1O
N[Si@@H]1CC=CC[C@@H](O)O1	46 ± 2	-66 ± 1
N[Si@@H]1OCC=CC[C@H]1O	51 ± 2	-49 ± 1
NO[SiH]1C=CC=CC1.O	62 ± 1	+4 ± 1  (loss of water)
O[C@@H]1CC[C@@H]2C[Si@H]1ON2	63 ± 1	-5 ± 1
NO[Si@@H]1CC[C@@H]2C[C@H]1O2	76 ± 1	+11 ± 1
C/C=C\C[SiH](C=O)ON	91 ± 1	+13 ± 1
# OC[C@@]1(F)C[C@@H]1F
O/C=C(\F)CCF	68 ± 2	-16 ± 1
C/C(F)=C(/F)CO	70 ± 1	-12 ± 1